Easiest reactions found, calculated (electronic energies, gas phase; relative to separate molecules)

Start: C=NNCCF.NCC=S
1. N/C=C/SCNNCCF; reaction energy -19.2 ± 0.7 kcal/mol   activation energy 20.5 ± 0.7 kcal/mol  (addition)
2. C=NNC[C@@H](F)[C@H](S)CN; reaction energy -24.7 ± 0.7 kcal/mol   activation energy 62.9 ± 0.7 kcal/mol  (addition)

---

Start: N=C=C(P)OC#CF
1. N=C=C1O/C(=C/F)P1; reaction energy -42.5 ± 0.6 kcal/mol   activation energy 21.8 ± 0.6 kcal/mol
2. N#C/C(P)=[O+]\[C-]=C\F; reaction energy -9.0 ± 2.1 kcal/mol   activation energy 33.8 ± 0.6 kcal/mol  ([1,6] hydrogen shift)
3. N=CC(=P)OC#CF; reaction energy -14.7 ± 0.6 kcal/mol   activation energy 43.6 ± 0.6 kcal/mol  ([1,3] hydrogen shift)